Loss of hydrogen, calculated (electronic energies, gas phase; products apart; closed-shell steps only; machine-learned potential)

reaction energy, barrier in kJ/mol
CN(C)N(CO)C[SiH3] → CN(C)N1CO[SiH2]C1.[H][H]: -31 ± 2, 190 ± 2
S=C1CNCC1=S → S=C1C=[NH+]C=C1[S-].[H][H]: +121 ± 9, 252 ± 2
C/C=C(\O)SOCCl → C=CC(=O)SOCCl.[H][H]: +93 ± 2, 262 ± 2
CC(O)[SiH2]C(=O)CBr → C[C@@H]1O[Si@H]1C(=O)CBr.[H][H]: +94 ± 2, 263 ± 2
CC1=CCSN1 → Cc1ccsn1.[H][H]: +8 ± 2, 265 ± 2
CCO/C(N)=C(/N)CC(C)Cl → CCOC(=N)C(=N)CC(C)Cl.[H][H]: +80 ± 3, 294 ± 3
N#C[SiH](O)F → N#C[Si](=O)F.[H][H]: +239 ± 2, 296 ± 2
CCC(=O)[SiH2]O → O=C1CC[SiH]1O.[H][H]: +127 ± 2, 335 ± 2
C=C(N)C(C)(CN)CN → C=C(N)C(C)(C=N)CN.[H][H]: +132 ± 3, 448 ± 3